Computed reactions, easiest found (gas phase, electronic energies; products apart; machine-learned potential, ±3 kJ/mol)

CC[C@H](CCl)[Si@@H](C)CN(N)S
→ CC[C@H](CCl)[Si@@H](C)CN([NH3+])[S-]: barrier 149 kJ/mol; energy change 94 kJ/mol
→ C=CCC.C[SiH](Cl)CN(N)S: barrier 207 kJ/mol; energy change -38 kJ/mol